Calculated reactions, lowest barriers found (electronic energies, gas phase; reactants and products apart; closed-shell steps only; from a machine-learned potential)

reaction, barrier, reaction energy (eV)
CC(=O)Nc1ccco1.O=CO>>CC(=O)NC1(OC=O)C=CCO1,1.14 ± 0.04,0.00 ± 0.04
CC(=O)Nc1ccco1.O=CO>>CC(=O)N[C@]12C=C[C@H](O1)[C@@H](O)O2,1.32 ± 0.04,0.64 ± 0.04
CC(=O)Nc1ccco1.O=CO>>CC(=O)NC1(C(=O)O)C=CCO1,2.00 ± 0.04,-0.34 ± 0.04
CC(=O)Nc1ccco1.O=CO>>CC(=O)N(c1ccco1)C(O)O,2.31 ± 0.04,0.00 ± 0.04
Br.CC(C)(C)c1ccco1>>CC(C)(C)C1(Br)C=CCO1,0.69 ± 0.03,-0.13 ± 0.03
Br.CC(C)(C)c1ccco1>>CC(C)(C)[C@H]1C=C[C@H](Br)O1,0.93 ± 0.03,-0.13 ± 0.03
Br.CC(C)(C)c1ccco1>>CC(C)(C)[C@H]1OC=C[C@@H]1Br,1.13 ± 0.03,-0.12 ± 0.03
Br.CC(C)(C)c1ccco1>>CC(C)(C)C1=CCC(Br)O1,1.24 ± 0.03,-0.24 ± 0.03
C=[N+](C)[O-].O=Cc1ccc(Cl)cc1>>C=[N+]([O-])CC(O)c1ccc(Cl)cc1,1.05 ± 0.04,-0.69 ± 0.04
C=[N+](C)[O-].O=Cc1ccc(Cl)cc1>>CN1C[C@H]2C=C(C=O)C=C[C@@]2(Cl)O1,1.10 ± 0.04,-0.05 ± 0.04
C=[N+](C)[O-].O=Cc1ccc(Cl)cc1>>C=[N+]([O-])C[C@H]1C=C(C=O)C=C[C@@H]1Cl,2.01 ± 0.04,0.33 ± 0.04
C=[N+](C)[O-].O=Cc1ccc(Cl)cc1>>CN(Cc1ccc(Cl)cc1)OC=O,2.18 ± 0.10,-1.21 ± 0.04
COc1ccco1.O=[O+][O-]>>CO[C@]12OC=C[C@H]1OOO2,0.05 ± 0.02,-2.19 ± 0.02
COc1ccco1.O=[O+][O-]>>COC1=C[C@H]2OOO[C@H]2O1,0.07 ± 0.02,-2.27 ± 0.02
CC1(PSCO)CCC1>>C=O.CC1(PS)CCC1,2.36 ± 0.03,0.78 ± 0.03
CC1(PSCO)CCC1>>C=S.CC1(PO)CCC1,2.63 ± 0.03,0.94 ± 0.03
CC1(PSCO)CCC1>>C=C.C=C(C)PSCO,2.94 ± 0.09,0.96 ± 0.03
CC1(PSCO)CCC1>>CCC/C(C)=P/SCO,3.06 ± 0.03,-0.35 ± 0.03
CP(C)C=O.c1ccncc1>>CP(C)[C@H]1O[C@H]2C=C[C@@H]1C=N2,1.44 ± 0.03,0.61 ± 0.03
CP(C)C=O.c1ccncc1>>CP(C)[C@H]1O[C@H]2C=C[C@@H]1N=C2,1.55 ± 0.03,0.69 ± 0.03
CP(C)C=O.c1ccncc1>>CP(C)[C@H]1O[C@@H]2C=C[C@H]1N=C2,1.58 ± 0.03,0.69 ± 0.03
CP(C)C=O.c1ccncc1>>CP(C)C(=O)C1C=CCN=C1,2.07 ± 0.04,0.23 ± 0.03
CP(C)C=O.c1ccncc1>>CP(C)C(=O)C1C=CNC=C1,2.75 ± 0.04,-0.01 ± 0.03
CP(C)C=O.c1ccncc1>>CP(C=O)CC1C=CCC=N1,3.04 ± 0.03,0.40 ± 0.03
CP(C)C=O.c1ccncc1>>CP(C=O)CC1C=CCN=C1,3.08 ± 0.03,0.53 ± 0.03
CP(C)C=O.c1ccncc1>>CP(C)C(O)c1ccncc1,3.19 ± 0.03,-0.74 ± 0.03
CP(C)C=O.c1ccncc1>>CP(C=O)CC1C=CNC=C1,3.49 ± 0.03,0.35 ± 0.03
CC/C=N/C(C)SNC>>C/C=N/CCC.CN=S,2.04 ± 0.03,1.54 ± 0.09
CC/C=N/C(C)SNC>>C/C=N\C(CC)SNC,2.19 ± 0.09,0.16 ± 0.03
CC/C=N/C(C)SNC>>CC/C=N/C(C)=S.CN,2.61 ± 0.03,0.21 ± 0.03
CC/C=N/C(C)SNC>>C=CSNC.CCC=N,3.22 ± 0.03,1.06 ± 0.03
CC/C=N/C(C)SNC>>C=N.CC/C=N/C(C)S,3.75 ± 0.03,0.56 ± 0.03
CC/C=N/C(C)SNC>>CC.CC1N=CN(C)S1,4.87 ± 0.03,0.14 ± 0.03
C=Cc1ccco1.Nc1ccccc1>>NC1=C[C@H]2[C@H]3C=COC3=CC[C@H]2C=C1,1.74 ± 0.04,0.47 ± 0.04
C=Cc1ccco1.Nc1ccccc1>>C1=CO/C(=C/CNc2ccccc2)C1,1.90 ± 0.04,0.07 ± 0.04
C=Cc1ccco1.Nc1ccccc1>>C=CC1=CC[C@H]([C@H]2C=CC=CC2=N)O1,2.37 ± 0.05,0.76 ± 0.04
C[C@]1(N)C[C@H](C2=CN2)O1>>CC(N)(O)C/C=C1C=N/1,2.07 ± 0.10,-1.17 ± 0.03
C[C@]1(N)C[C@H](C2=CN2)O1>>C=CC1=CN1.CC(N)=O,2.46 ± 0.03,-0.40 ± 0.03
C[C@]1(N)C[C@H](C2=CN2)O1>>CC(C)(N)O/C=C1C=N\1,2.99 ± 0.03,-0.67 ± 0.03
C[C@]1(N)C[C@H](C2=CN2)O1>>C[C@]1(N)C[C@H](C2=NC2)O1,3.64 ± 0.09,-1.40 ± 0.03
C=CO[C@H](CN)[C@@H]1NO1>>C=COC(CN)C(N)=O,1.72 ± 0.09,-3.08 ± 0.03
CCC#CC(C)CCF>>C=CF.CC=C=CCC,2.75 ± 0.03,1.17 ± 0.03
CCC#CC(C)CCF>>C=CC(C)C#CCC.F,2.77 ± 0.03,0.61 ± 0.03
C/C=C(\N)P.NC#CS>>CCC(N)(P)C(N)=C=S,0.27 ± 0.03,-1.41 ± 0.03